Calculated relative energies of isomers, kJ/mol (gas phase, electronic energies; best shapes found; ±2 kJ/mol)

| isomer | energy |
|---|---|
| N=C=CCN | 0 |
| C=C=NCN | 5 |
| C#CNCN | 65 |

---

| isomer | energy |
|---|---|
| C/C=C(\F)C#CCO | 0 |
| C=CC(F)=C=CCO | 9 |
| C=C=C=C(F)C(C)O | 32 |
| CCC(F)=C=C1CO1 | 88 |

---

| isomer | energy |
|---|---|
| C/N=C1\CSC(C)=N1 | 0 |
| C/N=C1\CSC2CN12 | 140 |
| CNC1=[N+]2[CH-]C2SC1 | 359 |

---

| isomer | energy |
|---|---|
| CC(=O)C(=C=S)SN | 0 |
| C=C(O)C(=C=S)SN | 66 |
| CC(=O)C1=C([S-])[NH2+]S1 | 67 |
| CC1(O)NSC1=C=S | 93 |
| NS/C(C=S)=C1/CO1 | 156 |
| CC(=O)C1C([S-])=S1#[NH+] | 211 |

---

| isomer | energy |
|---|---|
| C=C(O)CC(=N)CN | 0 |
| C[C@]1(O)CC(=N)[C@@H]1N | 25 |
| C=C(O)C/C(N)=C\N | 26 |
| CC1(O)C/C(=C/N)N1 | 35 |
| C=C(O)CC1(N)CN1 | 60 |

---

| isomer | energy |
|---|---|
| CC1OC=CPN1N=S | 0 |
| CC1OC=CP=[N+]1N[S-] | 68 |
| C/C=[N+]1\PC(C=O)N1[S-] | 122 |

---

| isomer | energy |
|---|---|
| CN1N=CCCS1 | 0 |
| C=C/C=N\N(C)S | 83 |
| C=C/C=[NH+]\N(C)[S-] | 167 |

---

| isomer | energy |
|---|---|
| C=C(C=O)/C(Cl)=N\C | 0 |
| C=C(C=O)/C(C)=N\Cl | 50 |
| C=C(C=O)C(=C)NCl | 87 |

---

| isomer | energy |
|---|---|
| CP(CO)/C(C=O)=C/O | 0 |
| CP1COC(O)/C1=C\O | 1 |
| CP(CO)C1=COC1O | 134 |

---

| isomer | energy |
|---|---|
| CCC([SiH3])=C=NC | 0 |
| C/C=C\C([SiH3])=N\C | 10 |
| CC=C=C([SiH3])NC | 51 |